Easiest reactions found, calculated (electronic energies, gas phase; reactants and products apart; closed-shell steps only)

# CNN1CC=C1CCl

| product | barrier (eV) | reaction energy (eV) | kind |
|---|---|---|---|
| C=C/C(CCl)=N/NC | 0.86 ± 0.02 | -1.07 ± 0.02 | ring opening |
| C=N.ClCC1=NCC1 | 1.73 ± 0.03 | -0.44 ± 0.03 |  |

# CC/C(C)=C1/SN(N)C1=S

| product | barrier (eV) | reaction energy (eV) | kind |
|---|---|---|---|
| CC/C(C)=C(/[S-])C(=S)N=[NH2+] | 1.45 ± 0.09 | 0.96 ± 0.09 | ring opening |

# C=C(NC)C(C)OCNC#N

| product | barrier (eV) | reaction energy (eV) | kind |
|---|---|---|---|
| CN[C@@]1(C)[C@H](C)OCN1C#N | 1.49 ± 0.03 | -0.56 ± 0.03 |  |
| C=C(NC)C(C)O.C=NC#N | 2.07 ± 0.03 | 0.75 ± 0.03 |  |
| CN[C@@]1(CCNC#N)O[C@@H]1C | 3.34 ± 0.03 | 0.04 ± 0.03 |  |
| C=C(NC)C(C)OCN=C=N | 3.68 ± 0.04 | 0.13 ± 0.03 |  |

# CN1C2=C(S)C21.OC(F)OCF

| product | barrier (eV) | reaction energy (eV) | kind |
|---|---|---|---|
| CN1C=C(S)[C@@H]1[C@@H](F)O[C@H](O)F | 0.78 ± 0.04 | -3.28 ± 0.04 |  |
| CN1C=C(S)[C@@H]1[C@@H](F)O[C@@H](O)F | 1.43 ± 0.04 | -3.23 ± 0.04 |  |

# C#CCC(=N)OCCOC

| product | barrier (eV) | reaction energy (eV) | kind |
|---|---|---|---|
| C#CCC#N.COCCO | 2.98 ± 0.03 | 0.60 ± 0.03 |  |

# CC[C@@]1(C#CN)C(=O)[C@@H]1N

| product | barrier (eV) | reaction energy (eV) | kind |
|---|---|---|---|
| CC/C(C#CN)=C(/[O-])C=[NH2+] | 0.16 ± 0.03 | -0.50 ± 0.03 | ring opening |
| CC[C@@]1(C#C[NH-])C(=O)[C@@H]1[NH3+] | 1.68 ± 0.03 | 1.65 ± 0.03 | [1,6] hydrogen shift |

# N=C(CCC(=O)O)OCc1ccc(N)cc1

| product | barrier (eV) | reaction energy (eV) | kind |
|---|---|---|---|
| CCC(=N)OCc1ccc(N)cc1.O=C=O | 3.37 ± 0.05 | -0.15 ± 0.05 | loss of carbon dioxide |
| N=C(CC=C=O)OCc1ccc(N)cc1.O | 3.58 ± 0.05 | 1.76 ± 0.05 | loss of water |
| CCC(=O)O.N#COCc1ccc(N)cc1 | 4.49 ± 0.05 | 1.15 ± 0.05 |  |

# CCC(=N)OCB(O)O

| product | barrier (eV) | reaction energy (eV) | kind |
|---|---|---|---|
| CCC1(N)OCB(O)O1 | 1.48 ± 0.03 | -0.02 ± 0.03 |  |
| CCC#N.OCB(O)O | 2.99 ± 0.03 | 0.41 ± 0.03 |  |
| CCC(=N)OB(O)CO | 3.05 ± 0.03 | 0.21 ± 0.03 |  |
| C/C=C(/N)OCB(O)O | 3.15 ± 0.03 | 0.63 ± 0.03 | [1,3] hydrogen shift |
| CC[C]N.O=CB(O)O | 3.60 ± 0.03 | 2.62 ± 0.03 |  |
| CC=C=N.OCB(O)O | 3.76 ± 0.03 | 1.60 ± 0.03 |  |
| CC.N=C1OCB(O)O1 | 4.21 ± 0.03 | 0.55 ± 0.03 | loss of ethane |

# N[C@@]12CN[C@@H]1C2

| product | barrier (eV) | reaction energy (eV) | kind |
|---|---|---|---|
| NC1CC=NC1 | 2.29 ± 0.02 | -1.62 ± 0.02 |  |
| C=CNC[C]N | 2.63 ± 0.09 | 0.44 ± 0.02 |  |
| NCC1(N)C=C1 | 2.98 ± 0.09 | 0.50 ± 0.02 |  |
| CC1(N)C=NC1 | 3.17 ± 0.02 | -0.66 ± 0.02 |  |
| CC1NCC1=N | 3.64 ± 0.02 | -0.74 ± 0.02 |  |
| CNC1CC1=N | 4.23 ± 0.02 | 0.14 ± 0.02 |  |

# O=C(O)C(O)S

| product | barrier (eV) | reaction energy (eV) | kind |
|---|---|---|---|
| OC1SC1(O)O | 1.62 ± 0.02 | 1.01 ± 0.02 |  |
| O.O=C(O)C=S | 1.66 ± 0.02 | 0.68 ± 0.02 | loss of water |
| O.O=C1SC1O | 2.10 ± 0.02 | 1.48 ± 0.02 | loss of water |
| OC1(O)OC1S | 2.28 ± 0.02 | 1.34 ± 0.02 |  |
| O=CC(=O)O.S | 2.34 ± 0.02 | 0.70 ± 0.02 | loss of hydrogen sulfide |
| OC(O)=C(O)S | 3.26 ± 0.02 | 1.01 ± 0.02 | [1,3] hydrogen shift |

# NO[C@@H](Br)[C@@H](CO)C(O)O

| product | barrier (eV) | reaction energy (eV) | kind |
|---|---|---|---|
| NO[C@@H](Br)[C@H](C=O)CO.O | 2.22 ± 0.03 | 0.45 ± 0.03 | loss of water |

# CC/C=C/N(C#N)CC

| product | barrier (eV) | reaction energy (eV) | kind |
|---|---|---|---|
| C=C.CCC/C=N/C#N | 2.37 ± 0.03 | 0.85 ± 0.03 | loss of ethylene |
| C=C.CCC/C=N\C#N | 2.41 ± 0.03 | 0.86 ± 0.03 | loss of ethylene |
| C=C.CC/C=C/N=C=N | 2.46 ± 0.03 | 1.14 ± 0.03 | loss of ethylene |
| CC/C=C/N1N=C1CC | 3.23 ± 0.09 | 2.15 ± 0.03 |  |